Isomers by computed energy, kJ/mol (electronic energies, gas phase; best shapes found; ±3 kJ/mol)

isomer,energy
O=C1SC(Br)=CCC1(O)O,0
C/C=C(/Br)SC(=O)C(=O)O,7
O[C@@]12CC=C(Br)S[C@]1(O)O2,97
O=CC(O)(O)/C=C\C(=S)Br,118
O=C(O)C/C=C(/Br)S[C]O,177

isomer,energy
C#CCc1cc(C(C)(C)C)n[nH]1,0
C#CCc1cc(C(C)(C)C)[nH]n1,0
C=C1CC12C=C(C(C)(C)C)N=N2,113

isomer,energy
C=CCN=C=C(C)O,0
C=CCC(C)=C=NO,91
C=CCN(O)C#CC,176
CC#CN1CC(C)O1,196

isomer,energy
C=C=C(CCC#N)SC,0
C=C1CC(C(=C)SC)=N1,51
C=C=NC(=C)C(=C)SC,71